Calculated relative energies of isomers, kJ/mol (gas phase, no zero-point energy; best shapes found; from a machine-learned potential)

| isomer | energy |
|---|---|
| CN1C=C1SN | 0 |
| [CH2-][N+]1=C(SN)C1 | 3 ± 2 |
| C=[N+]1[CH-]C1SN | 14 ± 2 |

| isomer | energy |
|---|---|
| C=NCNCCN | 0 |
| CN1CNCCN1 | 29 ± 2 |
| C=NCCNNC | 100 ± 2 |
| C=NCN(C)NC | 104 ± 2 |
| C[NH+]1CNC[CH-]N1 | 338 ± 2 |
| CN1C[NH2+]C[CH-]N1 | 345 ± 2 |

| isomer | energy |
|---|---|
| N#C[C@H]1NC[C@](F)(N=O)S1 | 0 |
| C=NC(C#N)S/C(F)=N\O | 26 ± 3 |
| N#C[C@H]1[NH+]=C[C@](F)(N[O-])S1 | 120 ± 3 |
| N#CC([S-])NCC(F)=[N+]=O | 193 ± 9 |

| isomer | energy |
|---|---|
| N=C1COC(=O)CN1 | 0 |
| NC1=COC(=O)CN1 | 28 ± 2 |
| N/C(C=O)=N/CC=O | 87 ± 2 |
| N=C1NC[C@]2(O)O[C@H]12 | 106 ± 2 |
| NC1=COC2(O)CN12 | 178 ± 2 |
| [NH-]C1=COC(=O)C[NH2+]1 | 214 ± 2 |
| [NH3+]C1=COC(=O)C[N-]1 | 216 ± 2 |

| isomer | energy |
|---|---|
| C/C(=C/C(=N)CN)C(=N)O[SiH3] | 0 |
| CC(=C=C(N)CN)C(=O)N[SiH3] | 20 ± 3 |
| CC(=C=C(N)CN)C(=N)O[SiH3] | 46 ± 3 |
| C/C(=C/C1(N)CN1)C(=N)O[SiH3] | 65 ± 3 |

| isomer | energy |
|---|---|
| O=C(CO)C[SiH2]O | 0 |
| O=C(O)CC(O)[SiH3] | 119 ± 2 |
| O/C=C(/CO)O[SiH3] | 158 ± 2 |
| O=C(CO)C(O)[SiH3] | 201 ± 2 |
| O/C=C(/O)C(O)[SiH3] | 263 ± 2 |